Calculated relative energies of isomers, kcal/mol (gas phase, electronic energies; best shapes found; from a machine-learned potential, ±0.6 kcal/mol)

CCC(=O)N(/C=N\O)CN < CC/C(O)=N\C=N/OCN < CCC(O)(/C=[NH+]/[O-])/N=C/N < CCC1(O)/C(=N\O)N1CN < CC/C(O)=[N+](\C=N\[O-])CN < CC[C@]1(O)[C@@H](N=O)N1CN
0.0, 7.9, 19.2, 41.8, 45.3, 48.5

---

CCC(O)CC(=O)Br < CCC(O)C(=O)CBr < CC/C(O)=C(\O)CBr < CCC(O)/C(O)=C\Br < CC[C@H]1O[C@]1(O)CBr
0.0, 8.2, 18.6, 19.0, 25.9

---

NC1=CC=CCC1 < NC1=CCC=CC1 < NC1=CCCC=C1 < CC1C=CC(N)=C1 < N=C1CC[C@H]2C[C@@H]12 < NC1=CC[C@H]2C[C@@H]12 < C=C/C=C(/N)C=C
0.0, 1.5, 2.2, 3.5, 9.1, 13.1, 18.8

---

C/C=N/C(=N)C(S)C(C)=N < C/C=N\C(=N)C(S)C(C)=N < CC(=N)[C@H](S)C1=N[C@@H](C)N1 < C/C([NH-])=C(/S)C1=NC(C)[NH2+]1
0.0, 1.2, 10.2, 38.8